Computed reactions and their energies (gas phase, no zero-point energy; reactants and products apart; from a machine-learned potential, ±0.7 kcal/mol)

{
  "reactant": "CS.Cc1ccc(C2CO2)cc1",
  "reactions_kcal_mol": [
    {
      "product": "CSC(CO)c1ccc(C)cc1",
      "reaction_energy": -33.6
    },
    {
      "product": "CS[C@@]1(C)C=C[C@H]([C@H]2CO2)C=C1",
      "reaction_energy": 14.4,
      "type": "addition"
    },
    {
      "product": "CS[C@H]1CC(C)=CC=C1[C@H]1CO1",
      "reaction_energy": 7.3,
      "type": "addition"
    },
    {
      "product": "CS[C@]1(C)C=CC([C@H]2CO2)=CC1",
      "reaction_energy": 10.3,
      "type": "addition"
    },
    {
      "product": "C[C@@H]1C=C[C@](CS)([C@H]2CO2)C=C1",
      "reaction_energy": 12.9,
      "type": "addition"
    }
  ]
}

{
  "reactant": "CS.c1csc(C2CO2)c1",
  "reactions_kcal_mol": [
    {
      "product": "CSC(CO)c1cccs1",
      "reaction_energy": -35.9
    },
    {
      "product": "CS[C@]1([C@@H]2CO2)C=CCS1",
      "reaction_energy": -2.9,
      "type": "addition"
    },
    {
      "product": "CS[C@H]1CC=C([C@H]2CO2)S1",
      "reaction_energy": -4.7,
      "type": "addition"
    },
    {
      "product": "CS[C@]1([C@@H]2CO2)CC=CS1",
      "reaction_energy": -3.1,
      "type": "addition"
    }
  ]
}

{
  "reactant": "CS.OB(O)C1CO1",
  "reactions_kcal_mol": [
    {
      "product": "C1CO1.CSB(O)O",
      "reaction_energy": -7.7
    },
    {
      "product": "CSCC(O)B(O)O",
      "reaction_energy": -29.5
    },
    {
      "product": "CSCOCB(O)O",
      "reaction_energy": -26.0
    }
  ]
}